Partners for N#CCB(O)O: lowest computed barriers found (electronic energies, gas phase; relative to separate molecules; closed-shell steps only)

| partner | products | barrier (kcal/mol) | reaction energy (kcal/mol) |
|---|---|---|---|
| 1,3-butadiene | OB(O)CC1=NCC=CC1 | 31.6 ± 0.7 | -21.8 ± 0.7 |
| cyclopentadiene | OB(O)CC1=N[C@@H]2C=C[C@H]1C2 | 34.2 ± 0.8 | 3.3 ± 0.8 |
| 1-methoxybutadiene | CO/C=C/C(C)N=C=CB(O)O | 38.7 ± 0.8 | 5.0 ± 0.8 |
| methylamine | CNC(=N)CB(O)O | 48.3 ± 0.6 | -17.8 ± 0.6 |
| trimethylphosphine | C/N=C(/CB(O)O)P(C)C | 80.6 ± 2.1 | 5.2 ± 0.7 |